Easiest reactions found, calculated (gas phase, no zero-point energy; products in contact; machine-learned potential)

Reactions of CC[CH+]CCC(C)=O
- CCC1C[O+]=C(C)C1: energy change -151 ± 1 kJ/mol   Ea = 60 ± 1 kJ/mol
- CC#[O+].CCC1CC1: energy change 44 ± 1 kJ/mol   Ea = 60 ± 1 kJ/mol
Reactions of CC[CH+]CCC
- C[CH+]CCCC: energy change 2 ± 1 kJ/mol   Ea = 10 ± 1 kJ/mol  ([1,3] hydrogen shift)
- CC[C+](C)CC: energy change -48 ± 1 kJ/mol   Ea = 97 ± 1 kJ/mol
- CCC[C+](C)C: energy change -48 ± 1 kJ/mol   Ea = 112 ± 1 kJ/mol
Reactions of CC[CH+]CC(N)=O
- CC1CCC(=[NH2+])O1: energy change -217 ± 2 kJ/mol   Ea = 9 ± 2 kJ/mol
- CCC1CC(=[NH2+])O1: energy change -117 ± 2 kJ/mol   Ea = 14 ± 2 kJ/mol  (ring closure (ring of 4))
Reactions of CC[CH+]CC1CCC1
- CCCC[C+]1CCC1: energy change -20 ± 1 kJ/mol   Ea = 14 ± 1 kJ/mol  ([1,3] hydrogen shift)
- CCC1C[CH+]CCC1: energy change -92 ± 1 kJ/mol   Ea = 41 ± 1 kJ/mol  ([1,3] shift of a group)
- CCC[CH+]C1CCC1: energy change -12 ± 1 kJ/mol   Ea = 53 ± 1 kJ/mol  ([1,2] hydrogen shift)